Calculated reaction energies (gas phase, electronic energies; relative to separate molecules; products apart, ions in contact; closed-shell steps only)

{"reactant": "N[C@]1(Br)C[C@H]1NC(=O)Br", "reactions_kcal_mol": [{"product": "Br.N[C@]1(Br)C[C@H]1N=C=O", "reaction_energy": 17.0, "error": 0.6, "type": "loss of hydrogen bromide"}, {"product": "N=C(O)Br.NC1(Br)C=C1", "reaction_energy": 58.1, "error": 0.6}]}

{"reactant": "NCCON1OO1", "reactions_kcal_mol": [{"product": "NCCO[N+](=O)[O-]", "reaction_energy": -75.5, "error": 0.5, "type": "ring opening"}]}

{"reactant": "CSC(C=O)CC=O", "reactions_kcal_mol": [{"product": "CS[C@H]1C=CO[C@H]1O", "reaction_energy": 4.3, "error": 0.6}, {"product": "C=S.O=CC/C=C/O", "reaction_energy": 35.2, "error": 0.6}, {"product": "CSC1COC(=O)C1", "reaction_energy": -20.6, "error": 0.6}, {"product": "CS.O=C/C=C/C=O", "reaction_energy": 20.6, "error": 0.6, "type": "loss of methanethiol"}, {"product": "C[S+]1[C-](CC=O)C1O", "reaction_energy": 55.1, "error": 0.6}, {"product": "O=C[C@H]1C[C@H](O)CS1", "reaction_energy": -9.7, "error": 0.6}]}

{"reactant": "CC(C)(C)CC(C=O)CCO", "reactions_kcal_mol": [{"product": "CC(C)(C)C[C@H]1CCO[C@H]1O", "reaction_energy": -7.0, "error": 0.4}, {"product": "C=CO.CC(C)(C)C/C=C/O", "reaction_energy": 27.6, "error": 0.4}, {"product": "C=O.CC(C)(C)C/C=C/CO", "reaction_energy": 29.8, "error": 0.5, "type": "loss of formaldehyde"}, {"product": "CC(C)(C)CCCCOC=O", "reaction_energy": -12.6, "error": 0.4}, {"product": "CC(C)(C)CC=C=O.CCO", "reaction_energy": 21.4, "error": 0.4, "type": "loss of ethanol"}, {"product": "C=O.CC(C=O)CC(C)(C)C", "reaction_energy": 18.9, "error": 0.4, "type": "loss of formaldehyde"}]}

{"reactant": "CSC(C=O)Cc1cccs1", "reactions_kcal_mol": [{"product": "C=S.O/C=C\\Cc1cccs1", "reaction_energy": 36.1, "error": 0.8}, {"product": "C=S.O/C=C/Cc1cccs1", "reaction_energy": 36.4, "error": 0.8}, {"product": "CS/C(=C/[O-])CC1C=CC=[S+]1", "reaction_energy": 49.5, "error": 2.1, "type": "[1,3] hydrogen shift"}, {"product": "CS[C@H]1C=C2SC=C[C@H]2[C@H]1O", "reaction_energy": 15.0, "error": 0.8}, {"product": "CSC1=COC2(CC=CS2)C1", "reaction_energy": 16.9, "error": 0.8}, {"product": "C=C=CC(=S)CC(C=O)SC", "reaction_energy": 44.5, "error": 0.8}]}

{"reactant": "COCCC(C=O)c1ccc(Cl)cc1", "reactions_kcal_mol": [{"product": "C=O.COC/C=C/c1ccc(Cl)cc1", "reaction_energy": 28.6, "error": 1.0, "type": "loss of formaldehyde"}]}

{"reactant": "O.O=C(C[N+](=O)[O-])OO", "reactions_kcal_mol": [{"product": "O=C(C[N+]([O-])(O)O)OO", "reaction_energy": 34.0, "error": 0.6, "type": "addition"}]}

{"reactant": "C=C(C)CC(C=O)C(=O)OC", "reactions_kcal_mol": [{"product": "C=C1C[C@H](O)[C@H](C(=O)OC)C1", "reaction_energy": -7.9, "error": 0.4}, {"product": "C=C1C[C@H](C=O)[C@@](O)(OC)C1", "reaction_energy": 8.0, "error": 0.4}, {"product": "COC(=O)[C@H]1C=C(C)C[C@@H]1O", "reaction_energy": -10.5, "error": 0.4}, {"product": "C=C(C)C/C(=C\\O)C(=O)OC", "reaction_energy": 1.0, "error": 0.4, "type": "[1,3] hydrogen shift"}, {"product": "C=C(C)C/C(C=O)=C(\\O)OC", "reaction_energy": 14.5, "error": 0.4, "type": "[1,3] hydrogen shift"}, {"product": "C=C1CO[C@H](OC)[C@@H](C=O)C1", "reaction_energy": 18.3, "error": 0.4}, {"product": "C=C(C)/C=C/C(=O)OC.[CH]O", "reaction_energy": 80.5, "error": 0.4}, {"product": "CC[C@]1(C)C[C@@H](C=O)C(=O)O1", "reaction_energy": -22.4, "error": 0.4}]}

{"reactant": "CN(C)C(C=O)CCC#N", "reactions_kcal_mol": [{"product": "C=CC#N.CN(C)/C=C/O", "reaction_energy": 31.8, "error": 0.7}, {"product": "C=NC.N#CCC/C=C\\O", "reaction_energy": 20.4, "error": 0.7}, {"product": "CN(C)[C@H]1CC=C=N[C@@H]1O", "reaction_energy": 46.3, "error": 0.7}, {"product": "CN(C)[C@H]1CC=C=N[C@H]1O", "reaction_energy": 42.8, "error": 0.7}, {"product": "CCC#N.CN(C)C=C=O", "reaction_energy": 26.2, "error": 0.7}, {"product": "CN(C)/C(=C/O)CCC#N", "reaction_energy": 4.5, "error": 0.7, "type": "[1,3] hydrogen shift"}, {"product": "C=O.CN(C)/C=C/CC#N", "reaction_energy": 23.8, "error": 0.7, "type": "loss of formaldehyde"}]}

{"reactant": "C=C(ON=S)/C(=N\\N)NC", "reactions_kcal_mol": [{"product": "C=C(OS#N)/C(=N\\N)NC", "reaction_energy": -25.8, "error": 0.7, "type": "[1,2] shift of a group"}, {"product": "C=C(O)/C(=N\\[NH-])NC.N#[S+]", "reaction_energy": 0.0, "error": 2.1}, {"product": "C=C1ONSN(N)/C1=N\\C", "reaction_energy": 2.4, "error": 0.7}, {"product": "C=C(SN=O)/C(=N\\N)NC", "reaction_energy": -12.6, "error": 0.7, "type": "[1,3] shift of a group"}, {"product": "CN/C(N=N)=C(/C)ON=S", "reaction_energy": 2.3, "error": 0.7, "type": "[1,5] hydrogen shift"}]}

{"reactant": "CNN(CCC=O)C(C)O", "reactions_kcal_mol": [{"product": "C[C@H](O)N1CC[C@H](O)N1C", "reaction_energy": -12.4, "error": 0.7}, {"product": "CC=O.CNNCCC=O", "reaction_energy": 15.6, "error": 0.7, "type": "loss of acetaldehyde"}, {"product": "C=CN(CCC=O)NC.O", "reaction_energy": 16.4, "error": 0.7, "type": "loss of water"}, {"product": "C=N.CC(O)NCCC=O", "reaction_energy": -3.1, "error": 0.7}]}

{"reactant": "O=CC(CCl)Cc1ccccc1", "reactions_kcal_mol": [{"product": "ClCC1=COC2(C=CC=CC2)C1", "reaction_energy": 29.1, "error": 0.9}, {"product": "C=O.Cl/C=C/Cc1ccccc1", "reaction_energy": 31.3, "error": 0.8, "type": "loss of formaldehyde"}]}